Computed reactions, easiest found (gas phase, electronic energies; reactants and products apart; closed-shell steps only)

{
 "reactant": "COC1N[SiH2]1",
 "reactions_kcal_mol": [
  {
   "product": "CO/C=[NH+]/[SiH2-]",
   "barrier": 41,
   "reaction_energy": 7,
   "error": 2,
   "type": "ring opening"
  },
  {
   "product": "C1=N[SiH2]1.CO",
   "barrier": 57,
   "reaction_energy": 18,
   "error": 1,
   "type": "loss of methanol"
  },
  {
   "product": "C1=[SiH]N1.CO",
   "barrier": 61,
   "reaction_energy": 34,
   "error": 1,
   "type": "loss of methanol"
  },
  {
   "product": "CN[SiH2]C=O",
   "barrier": 72,
   "reaction_energy": -30,
   "error": 1
  }
 ]
}
{
 "reactant": "C/C(F)=C(/O)Cl.N/C=C(\\Cl)ON",
 "reactions_kcal_mol": [
  {
   "product": "C[C@@](F)(C(=O)Cl)[C@H](N)[C@@H](Cl)ON",
   "barrier": 16,
   "reaction_energy": -44,
   "error": 1,
   "type": "addition"
  },
  {
   "product": "C[C@@](F)(C(=O)Cl)[C@@H](N)[C@H](Cl)ON",
   "barrier": 16,
   "reaction_energy": -46,
   "error": 1,
   "type": "addition"
  },
  {
   "product": "C=C(F)[C@@](O)(Cl)[C@H](N)[C@@H](Cl)ON",
   "barrier": 35,
   "reaction_energy": -29,
   "error": 1,
   "type": "addition"
  },
  {
   "product": "C[C@@H](F)[C@@](O)(Cl)[C@@](Cl)(C=N)ON",
   "barrier": 39,
   "reaction_energy": -27,
   "error": 1,
   "type": "addition"
  }
 ]
}
{
 "reactant": "C=CC(O)(CC(N)=O)OC",
 "reactions_kcal_mol": [
  {
   "product": "C=CC(=O)CC(N)=O.CO",
   "barrier": 43,
   "reaction_energy": 12,
   "error": 1,
   "type": "loss of methanol"
  },
  {
   "product": "C=CC(O)(CC(=N)O)OC",
   "barrier": 46,
   "reaction_energy": 14,
   "error": 1,
   "type": "[1,3] hydrogen shift"
  },
  {
   "product": "C=CC(O)(/C=C(\\N)O)OC",
   "barrier": 68,
   "reaction_energy": 25,
   "error": 1,
   "type": "[1,3] hydrogen shift"
  },
  {
   "product": "COC1(O)CCOC(=N)C1",
   "barrier": 74,
   "reaction_energy": 8,
   "error": 1
  },
  {
   "product": "CO[C@@]1(CC(N)=O)O[C@H]1C",
   "barrier": 78,
   "reaction_energy": 12,
   "error": 1
  }
 ]
}
{
 "reactant": "CC(O)CC=N.C[Si]1(O)CN1",
 "reactions_kcal_mol": [
  {
   "product": "CN[Si@@](C)(O)[C@](C)(O)CC=N",
   "barrier": 59,
   "reaction_energy": -44,
   "error": 1
  }
 ]
}